Loss of methanol, calculated barrier and reaction energy (gas phase, no zero-point energy; products apart; closed-shell steps only; machine-learned potential, ±0.03 eV)

(barrier, reaction energy; eV)
- CCC#CC(N)(O)OC → CCC#CC(=N)O.CO: 2.18, 0.39
- COC(=O)C1=CC(F)C1 → CO.O=C=C1C=C(F)C1: 4.05, 2.02
- COC(CO)(CSC)OC → CO.CO/C(=C/SC)CO: 2.85, 1.00
- C#CC(P)OC → C#CC=P.CO: 2.19, 0.42
- COC1C=C(C(C)(C)C)C1 → CC(C)(C)C1=CC=C1.CO: 3.50, 2.31
- COC(CO)(CSC)OC → CO.CO/C(=C/O)CSC: 2.94, 0.95
- CONC/N=N\CO → CO.N=C/N=N\CO: 2.28, -1.03
- CC[C@@H](F)[C@H](O)OC → CCC(F)C=O.CO: 2.12, 0.73
- CN[C@@](C)(CO)[C@@H](Cl)Br → C/N=C(\C)C(Cl)Br.CO: 4.44, 0.87
- CO[C@@]1(Cl)CCC[C@@]1(C)Br → CC1(Br)CCC=C1Cl.CO: 3.56, 0.80
- C#CBSOSC(O)OC → C#CBSOSC=O.CO: 1.83, 0.34
- CCC/C(=C\C(C)OC)CC → C/C=C/C(=C\CC)CC.CO: 3.52, 0.62